Calculated reactions, lowest barriers found (electronic energies, gas phase; reactants and products apart)

{"reactant": "CO[C@@]1(F)CCC[C@@H](C)O1", "reactions_ev": [{"product": "COC1=CCCC(C)O1.F", "reaction_energy": 1.07, "barrier": 2.01, "error": 0.03, "type": "loss of hydrogen fluoride"}, {"product": "C=CCCCC(O)(F)OC", "reaction_energy": 0.78, "barrier": 2.99, "error": 0.03}, {"product": "C/C=C/CCC(O)(F)OC", "reaction_energy": 0.66, "barrier": 3.47, "error": 0.03}, {"product": "CO/C(F)=C/CCC(C)O", "reaction_energy": 1.28, "barrier": 3.65, "error": 0.03}]}
{"reactant": "C=C([SiH3])CO.CC#COCC", "reactions_ev": [{"product": "C=C=C(OCC)C(C)([SiH3])CO", "reaction_energy": -1.49, "barrier": 1.34, "error": 0.03, "type": "addition"}]}
{"reactant": "C=C/C=C/C(N)N", "reactions_ev": [{"product": "NC(N)C1C=CC1", "reaction_energy": 0.49, "barrier": 2.03, "error": 0.02, "type": "ring closure (ring of 4)"}, {"product": "C=C/C=C/C=N.N", "reaction_energy": 0.37, "barrier": 2.47, "error": 0.02, "type": "loss of ammonia"}, {"product": "C=CC(N)/C=C/N", "reaction_energy": 0.14, "barrier": 2.7, "error": 0.02, "type": "[1,3] shift of a group"}, {"product": "C=C/C=[C-]/C(N)[NH3+]", "reaction_energy": 2.76, "barrier": 2.94, "error": 0.02, "type": "[1,3] hydrogen shift"}, {"product": "C=CC[C@@H]1N[C@H]1N", "reaction_energy": 0.62, "barrier": 3.38, "error": 0.02}, {"product": "N/C=C\\C=C/CN", "reaction_energy": 0.0, "barrier": 3.61, "error": 0.02, "type": "[1,5] shift of a group"}, {"product": "C/C=C/C=C(N)N", "reaction_energy": -0.48, "barrier": 3.78, "error": 0.02, "type": "[1,5] hydrogen shift"}]}
{"reactant": "C[C@@H](O)[C@@]12CN1[C]O2", "reactions_ev": [{"product": "[C-]#[N+]CC(=O)C(C)O", "reaction_energy": -3.1, "barrier": 0.47, "error": 0.02}, {"product": "CC(O)C1=NC1.[C-]#[O+]", "reaction_energy": -2.19, "barrier": 1.45, "error": 0.09, "type": "retro-[2+2] cycloaddition"}]}